[R]CSSCCF: computed barriers for 6 substituents R (gas phase, no zero-point energy; products apart; closed-shell steps only; lowest routes found; ±0.5 kcal/mol)

R = silyl: FCCSSC[SiH3] → FCCS.[SiH3]C=S

barrier, reaction energy (kcal/mol)
fluoro: 74, 23
cyclopropyl: 73, 25
silyl: 67, 32
dihydroxyboryl: 65, 32
H: 72, 32
ethynyl: 68, 28